Isomers by computed energy, kJ/mol (electronic energies, gas phase; best shapes found; ±2 kJ/mol)

C=C(N)/C(Br)=C(/C)CC < CCC1(C)CC(N)=C1Br < CCC(C)(C)C(Br)=C=N
0, 8, 43

FC1=NCCCC1 < FC1CCCC=N1 < FC1C=CCCN1 < FC1C=NCCC1 < F[C@H]1[C@H]2CCCN12 < C=NC(F)C1CC1 < FC1[C-]2CCC[NH+]21
0, 26, 38, 46, 121, 143, 328

CCN(C)C1=CNNC1 < CCN(C)C12CNN1C2 < CCN(C)C1=C[NH2+]N[CH-]1
0, 126, 213

S/C=C1/CCCO1 < S=CC1CCCO1 < S=CC1CCOC1 < S[C@H]1[C@H]2CCO[C@@H]12 < C=C[C@H]1[C@@H](O)[C@H]1S
0, 25, 30, 68, 99